Isomers by computed energy, kJ/mol (gas phase, no zero-point energy; best shapes found; from a machine-learned potential)

O=CCCC1=CCC1  0
C[C@@H]1CC2=CC[C@@H]2O1  50 ± 1
C=COC1CCC1=C  66 ± 1

---

CSC1=C(O)C(=O)CC1  0
CSC1CC=C(O)C1=O  26 ± 3
CSC1CCC(=O)C1=O  34 ± 3
CS/C=C/CC(=O)C=O  121 ± 3
C=CC(SC)C(=O)C=O  123 ± 3
C=[S+]C1CCC(O)=C1[O-]  212 ± 9

---

CC1=CC(=S)CC(C)(C)O1  0
C=C1CSC(CC(C)=O)C1  19 ± 3
C=C(C)CC(=S)CC(C)=O  72 ± 3
CC1=CC(=S)CC(C)OC1  77 ± 3
C=C(C)/C=C(/S)CC(C)=O  80 ± 3
C=C1CC(=S)CC(C)CO1  94 ± 3
C=C1COC(C)CC(=S)C1  95 ± 3

---

CC/N=C1/C(C)CN1C  0
CCN=C=C(C)CNC  53 ± 3
C=[NH+]C/C(C)=C/[N-]CC  178 ± 3